Calculated reactions, lowest barriers found (electronic energies, gas phase; relative to separate molecules; ±0.03 eV)

# N#CCC1=CCC1.O=CO

| product | barrier (eV) | reaction energy (eV) |
|---|---|---|
| N=C(CC1=CCC1)OC=O | 1.03 | -0.02 |
| N#CCC1=CCC1C(O)O | 1.79 | -0.18 |
| N#CCC1(C(O)O)C=CC1 | 1.92 | -0.14 |
| N#CC[C@@H]1CC[C@H]1OC=O | 2.26 | -0.95 |